Computed reactions, easiest found (gas phase, electronic energies; reactants and products apart; closed-shell steps only)

reactant: CC1=C(Cl)N=CNC1
product: C=C(C)/C(Cl)=N\C=N
barrier: 1.63 ± 0.02 eV
reaction energy: 0.76 ± 0.02 eV

reactant: CC1=C(Cl)N=CNC1
product: CC1CN=CN=C1Cl
barrier: 2.25 ± 0.02 eV
reaction energy: 0.05 ± 0.02 eV

reactant: CC1=C(Cl)N=CNC1
product: CC1=CNCN=C1Cl
barrier: 2.48 ± 0.03 eV
reaction energy: 0.11 ± 0.02 eV

reactant: CC1=C(Cl)N=CNC1
product: CC1=C(Cl)NC=[NH+][CH-]1
barrier: 2.67 ± 0.02 eV
reaction energy: 1.56 ± 0.02 eV

reactant: CC1=C(Cl)N=CNC1
product: C=C1CNCN=C1Cl
barrier: 2.89 ± 0.02 eV
reaction energy: 0.39 ± 0.02 eV

reactant: CC1=C(Cl)N=CNC1
product: CC12CN1CN=C2Cl
barrier: 3.21 ± 0.02 eV
reaction energy: 0.81 ± 0.02 eV

reactant: CN1CCC12CN2C
product: C/N=C/C1CCN1C
barrier: 2.30 ± 0.02 eV
reaction energy: -0.69 ± 0.02 eV

reactant: CN1CCC12CN2C
product: CNCC1=CCN1C
barrier: 2.57 ± 0.02 eV
reaction energy: -0.16 ± 0.02 eV

reactant: CN1CCC12CN2C
product: C=NC1(C)CCN1C
barrier: 2.82 ± 0.09 eV
reaction energy: -0.84 ± 0.02 eV

reactant: CN1CCC12CN2C
product: C=NC1(CC)CN1C
barrier: 2.83 ± 0.09 eV
reaction energy: -0.50 ± 0.02 eV

reactant: CN1CCC12CN2C
product: C=C1CN1C.C=NC
barrier: 3.30 ± 0.02 eV
reaction energy: 1.07 ± 0.02 eV

reactant: CN1CCC12CN2C
product: C/N=C1/CN1C.C=C
barrier: 3.36 ± 0.02 eV
reaction energy: 0.93 ± 0.02 eV

reactant: PC12CC=C1CC2
product: C=CC1=C(P)CC1
barrier: 0.97 ± 0.02 eV
reaction energy: -1.45 ± 0.02 eV

reactant: PC12CC=C1CC2
product: C=C1C[C@@]2(P)C[C@@H]12
barrier: 1.98 ± 0.03 eV
reaction energy: -1.05 ± 0.02 eV

reactant: CSC1=C([C@@H](N)F)CC[C@@H]1S
product: CSC1=C(C=N)CCC1S.F
barrier: 1.62 ± 0.03 eV
reaction energy: 0.46 ± 0.03 eV

reactant: CSC1=C([C@@H](N)F)CC[C@@H]1S
product: CS[C@]12S[C@H]1CC[C@@H]2[C@@H](N)F
barrier: 1.99 ± 0.03 eV
reaction energy: -0.15 ± 0.03 eV

reactant: CSC1=C([C@@H](N)F)CC[C@@H]1S
product: CSC1=C(C(N)F)CC=C1.S
barrier: 2.73 ± 0.09 eV
reaction energy: 0.81 ± 0.03 eV

reactant: CSC1=C([C@@H](N)F)CC[C@@H]1S
product: CSC1=C(S)CC/C1=C\F.N
barrier: 3.38 ± 0.03 eV
reaction energy: 0.71 ± 0.03 eV

reactant: CSC1=C([C@@H](N)F)CC[C@@H]1S
product: CC/C(=C(\C=S)SC)C(N)F
barrier: 3.38 ± 0.03 eV
reaction energy: 0.79 ± 0.03 eV

reactant: CSC1=C([C@@H](N)F)CC[C@@H]1S
product: CS(=S)C1=C(C(N)F)CCC1
barrier: 3.39 ± 0.09 eV
reaction energy: 0.50 ± 0.03 eV

reactant: CSC1=C([C@@H](N)F)CC[C@@H]1S
product: CS[C@H]1[C@@H](S)CC[C@]12N[C@H]2F
barrier: 3.60 ± 0.03 eV
reaction energy: 0.89 ± 0.03 eV

reactant: CSC1=C([C@@H](N)F)CC[C@@H]1S
product: CS/C=C(/CCC=S)C(N)F
barrier: 4.05 ± 0.09 eV
reaction energy: 0.87 ± 0.03 eV

reactant: C=C(O)P(C)Cl.Cn1[pH]ccc1=S
product: CN1PC(CC(=O)P(C)Cl)CC1=S
barrier: 1.15 ± 0.04 eV
reaction energy: -1.21 ± 0.04 eV

reactant: C=C(O)P(C)Cl.Cn1[pH]ccc1=S
product: CN1PCC(CC(=O)P(C)Cl)C1=S
barrier: 1.17 ± 0.04 eV
reaction energy: -1.30 ± 0.04 eV

reactant: C=C(O)P(C)Cl.Cn1[pH]ccc1=S
product: CN1PC=CC1SCC(=O)P(C)Cl
barrier: 1.65 ± 0.04 eV
reaction energy: -0.09 ± 0.04 eV

reactant: C=C(O)P(C)Cl.Cn1[pH]ccc1=S
product: C=C(OC1CPN(C)C1=S)P(C)Cl
barrier: 2.34 ± 0.04 eV
reaction energy: -0.44 ± 0.04 eV

reactant: Cl[C@@H]1P[C@@H]1Br
product: Cl/C=C\PBr
barrier: 1.85 ± 0.09 eV
reaction energy: -0.92 ± 0.02 eV

reactant: Cl[C@@H]1P[C@@H]1Br
product: ClP/C=C\Br
barrier: 2.14 ± 0.09 eV
reaction energy: -0.88 ± 0.02 eV

reactant: Cl[C@@H]1P[C@@H]1Br
product: P/C(Cl)=C/Br
barrier: 2.21 ± 0.02 eV
reaction energy: -0.12 ± 0.02 eV

reactant: Cl[C@@H]1P[C@@H]1Br
product: ClC=[PH]=CBr
barrier: 2.23 ± 0.09 eV
reaction energy: 1.78 ± 0.02 eV

reactant: Cl[C@@H]1P[C@@H]1Br
product: BrC1C=P1.Cl
barrier: 2.56 ± 0.02 eV
reaction energy: 0.82 ± 0.02 eV

reactant: C[C@@H]1[C@@H](N)[C@@H]2CO[C@H]1C2
product: CC1=C[C@@H]2CO[C@H]1C2.N
barrier: 3.13 ± 0.03 eV
reaction energy: 0.86 ± 0.03 eV

reactant: C[C@@H]1[C@@H](N)[C@@H]2CO[C@H]1C2
product: C[C@H]1[C@@H]2C[C-](CO2)[C@@H]1[NH3+]
barrier: 3.31 ± 0.03 eV
reaction energy: 3.21 ± 0.03 eV

reactant: C[C@@H]1[C@@H](N)[C@@H]2CO[C@H]1C2
product: C[C@H](CN)[C@@H]1CC=CO1
barrier: 3.39 ± 0.09 eV
reaction energy: 0.44 ± 0.03 eV

reactant: C[C@@H]1[C@@H](N)[C@@H]2CO[C@H]1C2
product: C[C@H]1CC[C@@H](C=O)[C@@H]1N
barrier: 3.67 ± 0.09 eV
reaction energy: -0.22 ± 0.03 eV

reactant: C[C@@H]1[C@@H](N)[C@@H]2CO[C@H]1C2
product: C[C@H](C=N)[C@@H]1CCCO1
barrier: 4.17 ± 0.03 eV
reaction energy: 0.32 ± 0.03 eV

reactant: C[C@@H]1[C@@H](N)[C@@H]2CO[C@H]1C2
product: CC[C@@H](N)[C@H]1C=COC1
barrier: 4.99 ± 0.03 eV
reaction energy: 0.47 ± 0.03 eV

reactant: C[C@@H]1O[C@@]1(Cl)C=C=C=C=O
product: CC1O/C1=C/C#CC(=O)Cl
barrier: 1.50 ± 0.03 eV
reaction energy: -0.34 ± 0.03 eV

reactant: C[C@@H]1O[C@@]1(Cl)C=C=C=C=O
product: CC1OC(=O)C#CC=C1Cl
barrier: 1.57 ± 0.03 eV
reaction energy: -0.63 ± 0.03 eV

reactant: C[C@@H]1O[C@@]1(Cl)C=C=C=C=O
product: CC(=O)/C(Cl)=C\C=C=C=O
barrier: 1.69 ± 0.03 eV
reaction energy: -1.27 ± 0.03 eV

reactant: C[C@@H]1O[C@@]1(Cl)C=C=C=C=O
product: CC(Cl)C(=O)C=C=C=C=O
barrier: 1.80 ± 0.03 eV
reaction energy: -1.18 ± 0.03 eV

reactant: C[C@@H]1O[C@@]1(Cl)C=C=C=C=O
product: C=CC(O)(Cl)C=C=C=C=O
barrier: 2.54 ± 0.03 eV
reaction energy: -0.37 ± 0.03 eV

reactant: CC=C=C(C)Cl.CP(N)C#CN
product: C/C(Cl)=C\C(C)C(=C=N)P(C)N
barrier: 1.24 ± 0.04 eV
reaction energy: -2.05 ± 0.04 eV

reactant: CC1=C=C(C)C(S)[SiH2]N1
product: CC1=CS[SiH2]NC(C)=C1
barrier: 1.22 ± 0.03 eV
reaction energy: -2.19 ± 0.03 eV

reactant: CC1=C=C(C)C(S)[SiH2]N1
product: CC#CC(C)N[SiH2]C=S
barrier: 1.71 ± 0.03 eV
reaction energy: 0.36 ± 0.03 eV

reactant: CC1=C=C(C)C(S)[SiH2]N1
product: CC1=CC(C)=N[SiH2]C1S
barrier: 2.98 ± 0.03 eV
reaction energy: -1.43 ± 0.03 eV

reactant: N#CCOC(=O)OCN
product: C=N.N#CCOC(=O)O
barrier: 1.02 ± 0.03 eV
reaction energy: 0.90 ± 0.03 eV

reactant: N#CCOC(=O)OCN
product: N#CCO.O=C1NCO1
barrier: 2.80 ± 0.03 eV
reaction energy: 1.22 ± 0.03 eV

reactant: N#CCOC(=O)OCN
product: C=C=NOC(=O)OCN
barrier: 3.73 ± 0.03 eV
reaction energy: 2.65 ± 0.03 eV

reactant: CC(C=O)CS.CC1=CN2CN12
product: C=C1[C@@H]([C@H](O)[C@@H](C)CS)N2CN12
barrier: 1.24 ± 0.04 eV
reaction energy: -0.96 ± 0.04 eV

reactant: CC(C=O)CS.CC1=CN2CN12
product: C[C@@H](C=O)CS[C@]1(C)CN2CN21
barrier: 1.90 ± 0.04 eV
reaction energy: -1.28 ± 0.04 eV